Computed reactions, easiest found (gas phase, no zero-point energy; reactants and products apart; machine-learned potential, ±0.3 kcal/mol)

C=CF.S
1. CC(F)S; ΔE = -23.8 kcal/mol; barrier 47.6 kcal/mol  (addition)
2. FCCS; ΔE = -21.0 kcal/mol; barrier 55.3 kcal/mol  (addition)
3. C=CS.F; ΔE = -8.5 kcal/mol; barrier 64.8 kcal/mol